Hydrogen shift, calculated barrier and reaction energy (gas phase, electronic energies; closed-shell steps only; machine-learned potential)

(barrier, reaction energy; kJ/mol)
- CB1C=COC(Cl)S1 → C[BH-]1C=COC(Cl)=[S+]1: 227 ± 2, 144 ± 2
- CCC1CNPNN1 → CCC1CN[P-]N[NH2+]1: 251 ± 2, 196 ± 2
- C=C1NCN(C)CC1Cl → C=C1NC[NH+](C)C[C-]1Cl: 279 ± 3, 242 ± 3
- FC1=CCCN1S → FC1=[N+](S)[CH-]CC1: 281 ± 2, 155 ± 2
- CN1CC[C@H](Cl)[C@@]1(N)O → C[NH+]1CC[C-](Cl)C1(N)O: 282 ± 3, 228 ± 3
- CC1(C)[C@H](O)CCN[C@H]1CN → CC1(C)[C@H](O)[CH-]C[NH2+][C@H]1CN: 288 ± 3, 258 ± 3
- C=C1C[C@H](O)NC[C@@H]1S → C=C1[CH-][C@H](O)[NH2+]C[C@@H]1S: 293 ± 3, 218 ± 3
- C=C1NCN(C)CC1Cl → C=C1[NH2+]CN(C)C[C-]1Cl: 306 ± 3, 231 ± 3
- CCC1CNPNN1 → CCC1[CH-]NPN[NH2+]1: 308 ± 2, 278 ± 2
- C[C@H]1CNC[C@](O)(F)C1 → C[C-]1C[NH2+]CC(O)(F)C1: 333 ± 3, 285 ± 3
- CCC1=C(C)CC(N)C1=S → CCC1=C([S-])C(=[NH2+])CC1C: 360 ± 9, 17 ± 3
- CCC1CNPNN1 → CC[C-]1C[NH2+]PNN1: 380 ± 2, 367 ± 2